Computed reactions, easiest found (gas phase, no zero-point energy; reactants and products apart)

product, barrier, reaction energy (kJ/mol)

CCPCCN(O)P
CCPCCN=[PH2]O	200 ± 9	-180 ± 2
CCPCCN=P.O	216 ± 2	-85 ± 2
CCPON(P)CC	345 ± 2	-33 ± 2
CCPCN(P)CO	355 ± 3	-123 ± 2

* * *

C[C@@H](N)[C@]1(N)CNO1
CC(N)C(=N)CNO	159 ± 2	-22 ± 2
CC(N)C1=CNO1.N	331 ± 2	114 ± 2
C/C(N)=C1\CNO1.N	369 ± 2	95 ± 2

* * *

O=NSC1=CC1=O
O=NOC1=CC1=S	90 ± 3	70 ± 2

* * *

NC1(C2=NC(=S)COC2)CO1
NC(C=O)C1=NC(=S)COC1	135 ± 3	-68 ± 3
C=[O+]/C(N)=C1\COCC([S-])=N1	178 ± 9	98 ± 9
C=[O+]/C(N)=C1/COCC([S-])=N1	199 ± 9	130 ± 3
NC1(C2=COCC(S)=N2)CO1	231 ± 3	-11 ± 3
NC1=C2COCC(=N2)SOC1	244 ± 3	145 ± 3
N=C(CO)C1=NC(=S)COC1	262 ± 3	-62 ± 3
NC(=O)CC1=NC(=S)COC1	277 ± 9	-173 ± 3
NC1=COC12COCC(=S)N2	290 ± 3	-24 ± 3

* * *

CCC1=NC1C.O=C(CO)NS
C/C=C1\[C@@H](C)N1[C@](O)(CO)NS	140 ± 4	20 ± 4
CC[C@@]1(O[C@H](CO)NS)N=C1C	195 ± 4	25 ± 4
CC[C@@]1([C@](O)(CO)NS)N=C1C	216 ± 4	-26 ± 4
CC[C]NC(C)N(S)C(=O)CO	283 ± 4	27 ± 4

* * *

CC(C)C1=C(O)C(N)=NOC1
C=C(/C(O)=C(/N)N=O)C(C)C	136 ± 3	80 ± 3
CC(C)/C(C=O)=C(\O)C(=N)N	238 ± 9	-133 ± 3
CC(C)C1CON=C(N)C1=O	293 ± 3	-34 ± 3
CC(C)/C(=C\O)CON=C=N	385 ± 3	139 ± 3

* * *

C=C(O)C(Br)=C=C(C)C
CC(C)=C1CC(O)=C1Br	139 ± 3	-31 ± 3
Br.C=C(C)C#CC(=C)O	196 ± 3	85 ± 3
C=C(C)C1=C(Br)C1(C)O	221 ± 3	65 ± 3
CC(=O)C(Br)=C=C(C)C	242 ± 3	-48 ± 3
C=C=O.CC(C)C#CBr	245 ± 3	116 ± 3
C=C1OC(C(C)C)=C1Br	297 ± 3	35 ± 3
C#CO.CC(C)C#CBr	389 ± 3	257 ± 3

* * *

C[C@@H]1N=CC[C@@]1(C)CO
C[C@@H]1N[C@@H]2C[C@@]1(C)CO2	216 ± 3	-9 ± 3
C.CC1(CO)C=CN=C1	336 ± 3	86 ± 3
C=O.C[C@@H]1N=CC[C@@H]1C	395 ± 3	86 ± 3
CC1N=COCC1(C)C	398 ± 3	-18 ± 3

* * *

CN(O)C(Cl)(Cl)/N=C/N
CN(O)C(Cl)(Cl)NC=N	199 ± 3	19 ± 3
C=NO.NCN=C(Cl)Cl	251 ± 3	91 ± 3
C=NC(Cl)(Cl)/N=C/N.O	270 ± 3	-76 ± 3
CN=O.NCN=C(Cl)Cl	294 ± 3	145 ± 3

* * *

C=C(Br)C1(C)C=NC1
C=N/C=C(\C)C(=C)Br	147 ± 2	-32 ± 2
C=N/C=C(/C)C(=C)Br	152 ± 2	-25 ± 2
C=NCC(=C)C(=C)Br	226 ± 9	-9 ± 2
Br.C#CC1(C)C=NC1	271 ± 2	139 ± 2
C[C@@]1(Br)[C@H]2N=C[C@]21C	277 ± 2	70 ± 2
C=C1C=NCC1(C)Br	285 ± 2	-121 ± 2

* * *

C=C(CC)/C(C)=C\N
CC/C(C)=C(\C)C=N	116 ± 2	-11 ± 2
CCC1=C(C)C(N)C1	219 ± 2	31 ± 2
C=C(CC)C(=C)CN	315 ± 2	21 ± 2
C=C=C(C)C=N.CC	339 ± 2	127 ± 2

* * *

FC1=CNNC1.NC(=O)S
FC1=CNNC1.N=C(O)S	76 ± 3	63 ± 3
NC(=S)OC1(F)CNNC1	107 ± 3	-83 ± 3
N[C@@](O)(S)[C@@]1(F)C=NNC1	164 ± 3	-66 ± 3
N[C@@H](S)O[C@@]1(F)C=NNC1	213 ± 3	-27 ± 3
N[C@@](O)(S)[C@H]1NNC=C1F	216 ± 3	6 ± 3